Calculated reactions, lowest barriers found (gas phase, no zero-point energy; products apart; ±0.6 kcal/mol)

From CC(N[SiH](C)C)N(C)C
- CC=N.CN(C)[SiH](C)C: activation energy 43 kcal/mol, ΔE 19 kcal/mol
- C=CN[SiH](C)C.CNC: activation energy 68 kcal/mol, ΔE 20 kcal/mol
- C.C/[SiH]=N\C(C)N(C)C: activation energy 82 kcal/mol, ΔE 49 kcal/mol
- C.CN(C)/C=N/[SiH](C)C: activation energy 82 kcal/mol, ΔE 4 kcal/mol